Isomers by computed energy, kcal/mol (gas phase, electronic energies; best shapes found; ±0.6 kcal/mol)

CCC(=N/O)/C(C)=C\Br ≈ C=C(CBr)/C(CC)=N\O < CCC1=NOC1(C)CBr
0.0, 0.0, 4.5